Computed reactions, easiest found (gas phase, electronic energies; machine-learned potential, ±3 kJ/mol)

reactant: C=CC1=C=C(CCl)CCN1C
product: CN1CCC(CCl)=C2CC=C21
barrier: 83 kJ/mol
reaction energy: -102 kJ/mol

reactant: C=CC1=C=C(CCl)CCN1C
product: C=C[C-]1C=C(CCl)CC[N+]1=C
barrier: 299 kJ/mol
reaction energy: -67 kJ/mol